Lowest calculated barriers found (electronic energies, gas phase; reactants and products apart; closed-shell steps only)

Start: SC(Br)CCCCl
1. Br.S=CCCCCl; barrier 155 ± 2 kJ/mol; ΔE = 74 ± 2 kJ/mol  (loss of hydrogen bromide)
2. Br.S/C=C/CCCl; barrier 178 ± 2 kJ/mol; ΔE = 80 ± 2 kJ/mol  (loss of hydrogen bromide)
3. C=CCC(S)Br.Cl; barrier 258 ± 2 kJ/mol; ΔE = 81 ± 2 kJ/mol  (loss of hydrogen chloride)
4. ClCC/C=C\Br.S; barrier 313 ± 9 kJ/mol; ΔE = 88 ± 2 kJ/mol  (loss of hydrogen sulfide)
5. ClCC/C=C/Br.S; barrier 314 ± 9 kJ/mol; ΔE = 90 ± 2 kJ/mol  (loss of hydrogen sulfide)
6. CCCCl.S=CBr; barrier 354 ± 2 kJ/mol; ΔE = 94 ± 2 kJ/mol
7. SCC(Br)CCCl; barrier 413 ± 3 kJ/mol; ΔE = -3 ± 2 kJ/mol

* * *

Start: CSCCC(Br)CCl
1. Br.CSC/C=C/CCl; barrier 242 ± 2 kJ/mol; ΔE = 92 ± 3 kJ/mol  (loss of hydrogen bromide)
2. Br.CSCC/C=C/Cl; barrier 244 ± 2 kJ/mol; ΔE = 95 ± 2 kJ/mol  (loss of hydrogen bromide)
3. C=C(Br)CCSC.Cl; barrier 277 ± 2 kJ/mol; ΔE = 81 ± 2 kJ/mol  (loss of hydrogen chloride)
4. CSCC(CCl)CBr; barrier 299 ± 3 kJ/mol; ΔE = 1 ± 2 kJ/mol
5. C=CC(Br)CCl.CS; barrier 325 ± 2 kJ/mol; ΔE = 102 ± 2 kJ/mol  (loss of methanethiol)

* * *

Start: CCC1=C(C)C(=O)C2=NC21
1. CCC1=C(C)C([O-])=C=[N+]=C1; barrier 80 ± 3 kJ/mol; ΔE = -50 ± 3 kJ/mol  (ring opening)
2. CCC1=C(C)C(=O)C2N=C12; barrier 226 ± 3 kJ/mol; ΔE = 8 ± 3 kJ/mol  ([1,3] hydrogen shift)
3. CCC1=C(C)[C@]2(O)C3=N[C@@]312; barrier 426 ± 3 kJ/mol; ΔE = 258 ± 3 kJ/mol

* * *

Start: CS[C@]1(C)C[C@H]1C#N
1. C=C(CC=C=N)SC; barrier 225 ± 2 kJ/mol; ΔE = 91 ± 2 kJ/mol
2. C=C(C#N)C(C)SC; barrier 289 ± 9 kJ/mol; ΔE = -21 ± 2 kJ/mol

* * *

Start: CC(C)(N)[SiH3].Nc1nnco1
1. CC(C)(N)[SiH2]C1(N)N=NCO1; barrier 173 ± 3 kJ/mol; ΔE = 8 ± 3 kJ/mol  (addition)
2. CC(C)(N)[SiH2]N1N=COC1N; barrier 189 ± 3 kJ/mol; ΔE = -92 ± 3 kJ/mol  (addition)
3. CC(C)(N)[SiH2]O/C=N\N=C\N; barrier 261 ± 3 kJ/mol; ΔE = -132 ± 3 kJ/mol
4. C[C@](N)([SiH3])C[C@]1(N)N=NCO1; barrier 293 ± 3 kJ/mol; ΔE = 15 ± 3 kJ/mol  (addition)

* * *

Start: Cc1ooo[pH]c1F.O=C1C=NC1
1. C[C@]1([C@H]2NCC2=O)OOOP=C1F; barrier 48 ± 4 kJ/mol; ΔE = -127 ± 4 kJ/mol  (addition)
2. C[C@]1(O[C@@H]2C=NC2)OOOP=C1F; barrier 120 ± 4 kJ/mol; ΔE = -50 ± 4 kJ/mol  (addition)